Calculated reaction path (gas phase, electronic energies; machine-learned potential, ±0.6 kcal/mol)

CCC(=S)CC(N)SC → C=C(S)CC.CSC=N

Reactant (Å):
C -1.273 1.789 1.341
C -0.631 0.535 1.935
C -0.933 -0.719 1.154
S -1.623 -2.013 1.854
C -0.519 -0.734 -0.291
C 1.014 -0.748 -0.439
N 1.659 -1.918 0.122
S 1.522 -0.724 -2.183
C 0.686 0.766 -2.754
H -2.352 1.665 1.253
H -0.875 2.022 0.354
H -1.081 2.644 1.986
H 0.455 0.668 1.960
H -0.963 0.387 2.959
H -0.920 -1.618 -0.783
H -0.925 0.150 -0.785
H 1.445 0.135 0.037
H 1.205 -2.757 -0.219
H 1.565 -1.924 1.130
H -0.386 0.624 -2.868
H 0.883 1.596 -2.077
H 1.112 1.006 -3.724

Transition state (Å), 30 kcal/mol above it:
C -1.173 1.901 1.118
C -0.913 0.624 1.905
C -0.998 -0.676 1.135
S -0.701 -2.119 2.023
C -1.180 -0.684 -0.217
C 1.326 -0.946 -0.519
N 1.537 -2.062 0.141
S 1.483 -0.896 -2.237
C 1.010 0.810 -2.555
H -2.169 1.899 0.674
H -0.449 2.038 0.314
H -1.101 2.767 1.775
H 0.075 0.663 2.372
H -1.613 0.553 2.738
H -1.294 -1.621 -0.745
H -1.399 0.228 -0.758
H 1.356 -0.019 0.034
H 1.475 -2.916 -0.399
H 1.017 -2.140 1.081
H -0.053 0.946 -2.383
H 1.591 1.486 -1.934
H 1.242 0.997 -3.600

Product (Å), at 13 kcal/mol:
C -2.257 2.073 0.806
C -1.508 1.117 1.717
C -1.100 -0.184 1.077
S -0.219 -1.216 2.208
C -1.367 -0.527 -0.187
C 1.752 -1.684 -0.718
N 1.430 -2.878 -0.431
S 2.304 -1.091 -2.271
C 2.428 0.669 -1.894
H -3.182 1.631 0.439
H -1.651 2.354 -0.056
H -2.512 2.982 1.348
H -0.608 1.602 2.105
H -2.117 0.884 2.594
H -1.066 -1.481 -0.593
H -1.911 0.147 -0.833
H 1.669 -0.920 0.054
H 1.533 -3.506 -1.228
H 0.081 -2.207 1.351
H 1.476 1.042 -1.523
H 3.220 0.856 -1.174
H 2.668 1.169 -2.828

Bond lengths, start to saddle to product (Å; atoms in order): C5–C6 1.54, 2.54, 3.37; N7–H19 1.01, 1.08, 2.33; S4–H19 3.27, 1.96, 1.34


C=C(C#CCC)CNC → C=C1/C(=C\CC)C1NC

Reactant (Å):
C 1.180 -1.187 1.646
C 0.307 -0.878 0.681
C -0.617 0.207 0.815
C -1.425 1.106 0.867
C -2.363 2.225 0.935
C -1.974 3.367 -0.004
C 0.212 -1.645 -0.621
N 1.330 -2.543 -0.831
C 2.500 -1.867 -1.371
H 1.212 -0.620 2.564
H 1.857 -2.018 1.511
H -2.407 2.588 1.962
H -3.364 1.867 0.688
H -0.985 3.745 0.244
H -2.687 4.185 0.081
H -1.959 3.028 -1.037
H 0.107 -0.912 -1.434
H -0.712 -2.226 -0.602
H 1.048 -3.284 -1.455
H 3.282 -2.597 -1.574
H 2.882 -1.161 -0.636
H 2.289 -1.311 -2.293

Transition state (Å), 66 kcal/mol above it:
C 1.396 -1.376 1.974
C 0.389 -0.840 1.265
C -0.506 0.211 1.642
C -1.187 0.722 0.654
C -2.159 1.814 0.382
C -1.634 2.785 -0.674
C 0.044 -1.428 -0.123
N 1.016 -2.042 -0.840
C 2.198 -1.308 -1.260
H 1.604 -1.032 2.975
H 1.992 -2.182 1.569
H -2.367 2.338 1.313
H -3.100 1.381 0.037
H -0.716 3.260 -0.334
H -2.366 3.563 -0.887
H -1.415 2.260 -1.603
H -0.819 0.068 -0.301
H -0.894 -1.976 -0.126
H 0.731 -2.789 -1.449
H 2.973 -2.006 -1.569
H 2.567 -0.720 -0.425
H 1.969 -0.634 -2.087

Product (Å), at 18 kcal/mol:
C 0.717 -0.712 2.461
C 0.149 -0.988 1.291
C -0.666 -0.608 0.190
C -1.378 0.331 -0.426
C -1.625 1.693 0.140
C -1.003 2.787 -0.725
C -0.024 -1.969 0.182
N 1.076 -2.352 -0.670
C 2.002 -1.275 -0.993
H 0.535 0.229 2.961
H 1.376 -1.422 2.939
H -1.223 1.738 1.152
H -2.702 1.863 0.214
H 0.079 2.668 -0.773
H -1.221 3.776 -0.324
H -1.391 2.745 -1.743
H -1.786 0.119 -1.410
H -0.677 -2.809 0.397
H 0.695 -2.734 -1.526
H 2.753 -1.658 -1.680
H 2.506 -0.953 -0.084
H 1.523 -0.399 -1.444

Changing bonds at start, saddle and product (Å; atoms numbered as listed): C7–H17 1.10, 1.74, 3.16; C3–C7 2.49, 2.47, 1.50; C4–H17 3.42, 1.22, 1.09